Calculated reactions, lowest barriers found (gas phase, no zero-point energy; reactants and products apart; closed-shell steps only; from a machine-learned potential)

**C/C(Cl)=C(\NN)OC(C)CO**

| product | barrier (kJ/mol) | reaction energy (kJ/mol) |
|---|---|---|
| C/C=C/O.CC(Cl)C(=O)NN | 192 ± 3 | -51 ± 3 |
| C[C@@H](CO)[C@](C)(Cl)C(=O)NN | 230 ± 9 | -137 ± 3 |
| C/C(Cl)=[C-]/[OH+]C(C)CO.N=N | 383 ± 3 | 358 ± 3 |
| C=O.CCO/C(NN)=C(/C)Cl | 436 ± 3 | 101 ± 3 |

**CC(=N)/C(C#N)=C/S**

| product | barrier (kJ/mol) | reaction energy (kJ/mol) |
|---|---|---|
| CC(=N)C(=C=N)C=S | 160 ± 2 | 93 ± 2 |
| CC(=N)C1(C#N)CS1 | 212 ± 9 | 23 ± 2 |
| CC(=N)C(C#N)C=S | 280 ± 2 | 40 ± 2 |
| CC#N.N#C/C=C\S | 388 ± 2 | 35 ± 2 |
| CC1=NC(=N)/C1=C\S | 394 ± 3 | 91 ± 2 |
| C.N#CC(C#N)=CS | 452 ± 2 | 49 ± 2 |

**C/C(O)=C(\S)B(O)ON**

| product | barrier (kJ/mol) | reaction energy (kJ/mol) |
|---|---|---|
| CC(O)=C=S.NOBO | 622 ± 3 | 225 ± 3 |

**N=C=CN=O.O=c1[nH]cco1**

| product | barrier (kJ/mol) | reaction energy (kJ/mol) |
|---|---|---|
| O=NC=C=NC1COC(=O)N1 | 143 ± 9 | -67 ± 3 |